Calculated barriers (gas phase, no zero-point energy; closed-shell steps only; ±0.7 kcal/mol)

Start: [N-]=[N+]=CC(=O)Cc1ccco1
- c1coc(Cc2cnno2)c1: Ea = 11 kcal/mol
- N#N.O=C=CCc1ccco1: Ea = 35 kcal/mol
- O=C1C=NN2[C@H]3C=CO[C@]32C1: Ea = 43 kcal/mol
- O=C1C=NNC1c1ccco1: Ea = 56 kcal/mol
- C=C1OC=CC1/N=N\C=C=O: Ea = 61 kcal/mol
- O=C=C/N=N\Cc1ccco1: Ea = 67 kcal/mol
- C#[N+][NH-].O=C=Cc1ccco1: Ea = 86 kcal/mol
- C#[N+]/N=C(\[O-])Cc1ccco1: Ea = 88 kcal/mol


Start: O/C=C1/SC=C1S
- OC=C=C(S)C=S: Ea = 37 kcal/mol
- O=CC1=C(S)CS1: Ea = 65 kcal/mol


Start: C/C=C(\C)C1CN1C
- C=NC/C=C(/C)CC: Ea = 33 kcal/mol


Start: CCB(O)C(C)NN
- C/C=[NH+]/[B-](N)(O)CC: Ea = 38 kcal/mol
- CCB(O)C(C)=N.N: Ea = 57 kcal/mol
- C=CB(O)CC.NN: Ea = 70 kcal/mol


Start: N#CNCC1CN1
- C=C1CN1.N=C=N: Ea = 67 kcal/mol
- N#CN/C=C\CN: Ea = 67 kcal/mol
- C/N=C/CNC#N: Ea = 70 kcal/mol
- C=CNCN=C=N: Ea = 71 kcal/mol
- [C]1NCC2(CN2)N1: Ea = 80 kcal/mol
- N=C=NCC1CN1: Ea = 84 kcal/mol


Start: C=C1CNB(C)CC(=O)O1
- CB(C=C=O)NCC(C)=O: Ea = 54 kcal/mol
- C=C(O)CNB(C)C=C=O: Ea = 60 kcal/mol
- C=C1CNB(C)C=C(O)O1: Ea = 69 kcal/mol
- C=C=CNB(C)CC(=O)O: Ea = 71 kcal/mol
- CB1CC(=O)OC2(C)CN12: Ea = 75 kcal/mol